Hydrogen shift, calculated (gas phase, electronic energies; closed-shell steps only; ±0.6 kcal/mol)

(reaction energy; kcal/mol)
CC1=NNC(F)N1>>CC1=N[NH2+]C(F)[N-]1  26
C[C@@H]1CNN[C@@H](C)C1>>C[C@H]1[CH-][C@H](C)[NH2+]NC1  71
C[C@@H](F)C(C)(C)[C@@H]1CNCO1>>CC(F)C(C)(C)[C-]1C[NH2+]CO1  72
N#C[C@@]12N=C[C@]1(S)[BH2-][NH2+]2>>N#C[C@]12N[BH2-][C@@]1(S)C=[NH+]2  16
N[C@@H]1CNC[C@H]1N>>N[C-]1C[NH2+]CC1N  67
CC1NCCN=C1C(=O)Cl>>CC1[NH2+]CC=N/C1=C(\[O-])Cl  31